Lowest calculated barriers found (electronic energies, gas phase; products apart, ions in contact; from a machine-learned potential, ±0.6 kcal/mol)

C[C@H](S)[C@@](C)(N)S

| product | reaction energy (kcal/mol) | barrier (kcal/mol) |
|---|---|---|
| C[C@H](S)[C@@](C)([NH3+])[S-] | 17.4 | 31.4 |
| CC(N)S.CC=S | 24.5 | 99.6 |


C/C(O)=C1\C=CC=[S+]1

| product | reaction energy (kcal/mol) | barrier (kcal/mol) |
|---|---|---|
| CC(=O)c1ccc[sH+]1 | 34.2 | 43.1 |
| C=C([OH2+])c1cccs1 | 42.8 | 77.0 |
| C.O=C=C1C=CC=[S+]1 | 25.9 | 78.5 |